Loss of methylamine, calculated barrier and reaction energy (gas phase, electronic energies; products apart; closed-shell steps only; from a machine-learned potential, ±0.5 kcal/mol)

barrier, reaction energy in kcal/mol
- C#C[C@@H](OC)[C@@H](O)NC → C#CC(C=O)OC.CN: 39.8, 19.6
- CN[C@@H](O)[C@H]1CN1 → CN.O=CC1CN1: 41.1, 12.0
- CNSC(N)(O)O → CN.NC(=O)SO: 46.7, 5.0
- CNN(C)C1CN1 → C=NC1CN1.CN: 69.2, -5.6
- CCC(=N)CC(N)OC → CCC(=N)CC=O.CN: 75.8, 11.9